Computed reactant, transition state and product (gas phase, electronic energies; ±0.5 kcal/mol)

CC1CC(F)=C1N → C=C(F)/C(N)=C/C (ring opening)

Reactant (Å):
C -1.150 -0.537 -1.227
C -0.508 0.464 -0.285
C 0.877 1.038 -0.752
C 1.391 0.365 0.479
F 2.631 0.327 0.984
C 0.222 -0.119 0.907
N -0.274 -0.785 2.016
H -1.521 -0.048 -2.127
H -1.994 -1.041 -0.753
H -0.423 -1.295 -1.520
H -1.208 1.257 -0.013
H 1.227 0.641 -1.705
H 0.929 2.127 -0.760
H 0.436 -1.241 2.565
H -1.015 -1.430 1.791

Transition state (Å), 35.1 kcal/mol above it:
C -1.511 -0.614 -1.019
C -0.662 0.351 -0.243
C 1.268 1.246 -0.723
C 1.337 0.690 0.575
F 2.330 0.947 1.450
C 0.235 -0.081 0.787
N 0.024 -1.110 1.698
H -1.875 -0.154 -1.936
H -2.391 -0.918 -0.446
H -0.954 -1.514 -1.280
H -1.025 1.365 -0.180
H 1.272 0.592 -1.583
H 1.613 2.260 -0.911
H 0.801 -1.735 1.833
H -0.844 -1.601 1.582

Product (Å), at -6.7 kcal/mol:
C -2.002 -0.852 -0.571
C -0.872 0.125 -0.469
C 1.771 1.647 -0.589
C 1.314 0.864 0.381
F 1.955 0.861 1.572
C 0.183 -0.073 0.341
N 0.271 -1.140 1.233
H -2.642 -0.624 -1.418
H -2.625 -0.844 0.327
H -1.639 -1.874 -0.704
H -0.913 1.040 -1.037
H 1.311 1.617 -1.561
H 2.602 2.309 -0.408
H 1.204 -1.394 1.509
H -0.297 -1.936 0.997

Changing bonds at start, saddle and product (Å; atoms numbered as listed): C2–C3 1.57, 2.18, 3.05


COC[C@H]1O[C@H]1C → COCCC(C)=O

Reactant (Å):
C -0.614 -1.960 1.756
O -0.895 -0.782 1.036
C 0.255 0.019 0.888
C -0.157 1.280 0.195
O 0.900 2.037 -0.401
C -0.097 1.456 -1.256
C 0.355 0.404 -2.219
H -1.545 -2.513 1.849
H 0.121 -2.578 1.232
H -0.230 -1.730 2.754
H 0.678 0.263 1.870
H 1.029 -0.503 0.318
H -0.877 1.876 0.746
H -0.773 2.197 -1.672
H -0.506 -0.130 -2.618
H 1.022 -0.312 -1.747
H 0.888 0.866 -3.050

Transition state (Å), 59.0 kcal/mol above it:
C -0.340 -1.794 2.425
O -0.869 -1.078 1.331
C 0.051 -0.134 0.841
C -0.603 0.639 -0.231
O 1.479 1.432 -0.720
C 0.249 1.290 -1.244
C 0.176 0.687 -2.645
H -1.103 -2.496 2.749
H 0.558 -2.346 2.135
H -0.090 -1.124 3.251
H 0.394 0.527 1.651
H 0.967 -0.591 0.430
H -1.634 0.942 -0.079
H -0.194 2.316 -1.267
H -0.841 0.698 -3.036
H 0.532 -0.341 -2.610
H 0.825 1.263 -3.303

Product (Å), at -26.9 kcal/mol:
C -0.472 -1.134 2.862
O -0.917 -0.694 1.600
C 0.161 -0.265 0.796
C -0.406 0.170 -0.534
O 1.795 0.855 -1.136
C 0.643 0.700 -1.480
C 0.181 1.014 -2.880
H -1.350 -1.423 3.433
H 0.196 -1.994 2.767
H 0.058 -0.338 3.393
H 0.693 0.563 1.275
H 0.882 -1.077 0.656
H -0.933 -0.660 -1.012
H -1.156 0.952 -0.382
H -0.764 1.556 -2.864
H 0.007 0.077 -3.411
H 0.939 1.587 -3.402

Changing bonds at start, saddle and product (Å; atoms numbered as listed): C4–O5 1.43, 2.28, 2.38; C6–H14 1.09, 1.12, 2.12; C4–H14 2.17, 2.01, 1.09